Computed activation energies (gas phase, no zero-point energy; relative to separate molecules; ±3 kJ/mol)

Start: NCC1=C(Cl)N1.NSC=O
* NCC1=C(Cl)N1C=O.[NH3+][S-], Ea = 86 kJ/mol
* NCC1=C(Cl)N1C(O)SN, Ea = 121 kJ/mol
* NSC(O)NCC1=C(Cl)N1, Ea = 137 kJ/mol


Start: C1=C2CCCB2OCN1
* C=N/C=C1/CCCB1O, Ea = 217 kJ/mol
* C1=[NH+]CC2=[B-](CCC2)O1, Ea = 315 kJ/mol